Calculated reaction energies (gas phase, no zero-point energy; reactants and products apart; closed-shell steps only)

# CC1=C(C)C(C)(N)PC1

| product | reaction energy (kJ/mol) |
|---|---|
| CC1=PCC(C)=C1C.N | 20 ± 3 |
| CC1=C(C)C(C)([NH3+])P[CH-]1 | 216 ± 3 |
| C[C@H]1CP2[C@](C)(N)[C@@]12C | 68 ± 3 |
| C.CC1=C(C)C(N)=[PH]=C1 | 48 ± 3 |
| C=C1PCC(C)=C1C.N | 47 ± 3 |

---

# C=C=C1CC(S)CO1

| product | reaction energy (kJ/mol) |
|---|---|
| C=C[C@]12C[C@H](CO1)S2 | -30 ± 2 |
| C=C=C1C=CCO1.S | 71 ± 2 |
| C=C=C(C)OCC=S | 65 ± 2 |
| C=C=C(CC=S)OC | 68 ± 2 |

---

# C=CC(C)/C(Cl)=C/F

| product | reaction energy (kJ/mol) |
|---|---|
| CC1=C(Cl)C(F)CC1 | -110 ± 2 |
| C=C[C@]1(C)[C@@H](F)[C@@H]1Cl | 34 ± 2 |
| C/C=C(C)\C(Cl)=C\F | -16 ± 2 |

---

# O=C=C1SNOP1O

| product | reaction energy (kJ/mol) |
|---|---|
| N=[S+]C(=C=O)P([O-])O | -21 ± 9 |
| O=C=C(P=O)SNO | 74 ± 2 |
| O=PONSC#CO | 152 ± 2 |
| O=C=CP(O)ON=S | 65 ± 2 |
| O=c1o[nH]s/c1=P/O | 9 ± 2 |
| N=O.O=C=C1SP1O | 182 ± 2 |

---

# C[N+](C)=C/C=C(\N)O[B-](F)(F)F

| product | reaction energy (kJ/mol) |
|---|---|
| CN(C)/C=C\C(N)(F)OB(F)F | 170 ± 4 |

---

# C/C=C/N(C)[C@@H]1[C@@H](C)[C@H]1C

| product | reaction energy (kJ/mol) |
|---|---|
| C=CC(C)CN(C)/C=C/C | -13 ± 3 |

---

# COCC(=O)CNN

| product | reaction energy (kJ/mol) |
|---|---|
| COC/C(O)=C/NN | 31 ± 2 |
| CO/C=C(/O)CNN | 48 ± 2 |

---

# CN1N=C1OCCCl

| product | reaction energy (kJ/mol) |
|---|---|
| CN=C=N.O=CCCl | -156 ± 2 |
| C=NC(=N)OCCCl | -219 ± 2 |
| CN=C=NOCCCl | -14 ± 2 |
| C=CCl.CN1NC1=O | -1 ± 2 |

---

# CC(C)C(C)C(C)(C)O

| product | reaction energy (kJ/mol) |
|---|---|
| C=C(C)C(C)C(C)C.O | 52 ± 2 |
| CC(C)=C(C)C(C)C.O | 50 ± 2 |
| C.CC(=O)C(C)C(C)C | 15 ± 2 |

---

# C[C@H]1[C@H]2CC[C@@]12Cl

| product | reaction energy (kJ/mol) |
|---|---|
| C=CC(C)C(=C)Cl | -47 ± 2 |

---

# NC(CCF)C1=CC1

| product | reaction energy (kJ/mol) |
|---|---|
| C=CC(N)C1=CC1.F | 60 ± 2 |
| FC/C=C/C1=CC1.N | 54 ± 2 |
| C1=CC1.N=CCCF | 96 ± 2 |
| FCCC1NC12CC2 | -30 ± 2 |
| CCF.N=CC1=CC1 | 72 ± 2 |

---

# COC(O)(Cl)Cl.O=C(Cl)CF

| product | reaction energy (kJ/mol) |
|---|---|
| COC(Cl)(Cl)OC(=O)CF.Cl | -4 ± 3 |
| COC(Cl)(Cl)OC(O)(Cl)CF | -4 ± 3 |